Easiest reactions found, calculated (gas phase, electronic energies; reactants and products apart; closed-shell steps only; from a machine-learned potential)

product, reaction energy, barrier (kcal/mol)

Reactions of CN1CNCS1.CNCOC=S
CNCOC([S-])[NH+]1CSN(C)C1	+9.8 ± 0.8	22.6 ± 0.8  (addition)
CNCO[C@H](S)[C@@H]1NCN(C)S1	-10.1 ± 0.8	76.0 ± 0.8  (addition)

* * *

Reactions of CS[SiH3].ClC1C=CNO1
CS[SiH2]N1C=CC(Cl)O1.[H][H]	-11.4 ± 0.6	45.0 ± 0.6

* * *

Reactions of OC1[C@H]2CO[C@@H]1CO2
OC[C@H]1OC=C[C@@H]1O	-2.1 ± 0.3	74.5 ± 0.4
O=CC1COCCO1	+2.0 ± 0.3	89.8 ± 0.3
O=C1[C@H]2CO[C@@H]1CO2.[H][H]	+33.1 ± 0.3	96.2 ± 0.3  (loss of hydrogen)
O[C@@H]1OC[C@H]2OC[C@H]21	+2.8 ± 0.3	99.3 ± 0.4
C1O[C@@H]2[C@@H]3O[C@H]1[C@@H]32.O	+43.6 ± 0.3	103.4 ± 2.0  (loss of water)

* * *

Reactions of C#COC1=C(C)C(N)CC1=O
C#CO/C(C(=C)O)=C(\C)C=N	+25.1 ± 0.8	53.6 ± 0.8
C#CO[C@]12C(=O)C[C@@]1(N)[C@@H]2C	+31.8 ± 0.8	60.1 ± 0.8
C#CO[C@H]1C(=O)C[C@@H]2N[C@]12C	+14.2 ± 0.8	71.9 ± 0.8
C#COC1=C(C)C(N)C=C1O	+15.3 ± 0.8	78.0 ± 0.8  ([1,3] hydrogen shift)
C#COC1=C(O)CC(N)C1=C	+11.6 ± 0.8	93.7 ± 0.8  ([1,5] hydrogen shift)
C#CO/C(C(C)=O)=C(\C)C=N	+16.5 ± 0.8	102.2 ± 0.8